Reactions found by calculation (gas phase, electronic energies; closed-shell steps only; ±0.6 kcal/mol)

CO[C@@:1]1(C)[C@@H](C)C[C@H:2]1[SH:3]>>CO[C@@H:1](C)[C@@H](C)C[CH:2]=[S:3]
broken C1–C2, S3–H4; formed C1–H4
barrier 62 kcal/mol, ΔE -1 kcal/mol

CO[C@@]1(C)[C@@H](C)[CH2:1][C@H:2]1[SH:3]>>COC(C)(C(C)[CH3:1])[CH:2]=[S:3]
broken C1–C2, S3–H4; formed C1–H4
barrier 67 kcal/mol, ΔE -1 kcal/mol

CO[C@:1]1([CH3:2])[C@H](S)C[C@@H:3]1C>>CO[C:1](C(S)C[CH2:3]C)=[CH2:2]
broken C1–C3, C2–H4; formed C3–H4
barrier 100 kcal/mol, ΔE -4 kcal/mol